Calculated relative energies of isomers, kcal/mol (electronic energies, gas phase; best shapes found; machine-learned potential, ±0.7 kcal/mol)

C=NC1=C(Br)N(C)CC1C  0.0
C/N=C1/[C@H](C)CN2C[C@@]12Br  5.9
C=N[C@]1(/C(Br)=N/C)C[C@H]1C  8.0
C=CCN(C)C(Br)=C=NC  31.9

[O-]c1cccc(OC(F)(F)F)c1  0.0
Oc1[c-]c(OC(F)(F)F)ccc1  30.2
Oc1[c-]ccc(OC(F)(F)F)c1  39.3
Oc1c[c-]cc(OC(F)(F)F)c1  46.9

C/N=C1\OC=NC1C=O  0.0
C=NC1(C=O)CN=CO1  6.4
C=NC1=C(O)C=NCO1  11.6
C=NC(/C=N\C=O)=C\O  14.7
C=N[C@]12OC=N[C@H]1[C@@H]2O  24.9
O[C@H]1C=N[C@H]2CN=C1O2  26.3

C[C@]12SCO[C@H]1CC2=O  0.0
C[C@@]12CC(=O)[C@@H]1OCS2  2.7
C[C@]12C[C@H](OCS1)C2=O  9.9
CC1(SCO)C=CC1=O  12.6
CC1=C(O)C(OC=S)C1  14.7

C=CC(=C)B(C)C  0.0
C=C=C(C)B(C)C  7.3
CC#CCB(C)C  9.0
CB(C)C1=C(C)C1  22.4

C/C=C(/C)C(=O)CSC#N  0.0
CC/C(C)=C(\C=O)SC#N  1.9
C=C/C(C)=C(\CO)SC#N  12.2
C/C=C(/C)C1(SC#N)CO1  23.5
C/C=C(/C)C(=S)COC#N  24.4
C/C(=C1\CO1)C(C)N=C=S  26.2
C/C=C(/C)[C-]1CO[S+]1C#N  59.7

C=C(C)/C(=N/C(N)=O)SC#N  0.0
CC(=C=NC(N)=O)CN=C=S  9.3
C=C(C)/C(=N/C(=N)O)SC#N  18.1
C=C(C)/C(=[NH+]/C(=N)[O-])SC#N  27.4
C=C(C)C(=S)/N=C(/N)OC#N  28.4
C=C1CC1(/N=C(/N)O)SC#N  36.8

OC/C(F)=N\SCCBr  0.0
OC/C(=N\F)SCCBr  32.8
F/N=C(/S)COCCBr  43.8

N=C1OCC/C1=N/O  0.0
C/C=C(/N=O)C(N)=O  7.0
NC1=C(N=O)CCO1  10.5

N#CC1(N)CCC(=N)C1  0.0
C=C(N)C/C=C(/N)C#N  15.7
C[C@]1(N)C[C@@H]1C(=N)C#N  25.8
N#C[C@]1(N)C[C@]2(N)C[C@@H]21  33.1
N=C=C(N)CC1(N)C=C1  82.9